Calculated reactions (electronic energies, gas phase; from a machine-learned potential, ±0.4 kcal/mol)

reaction, barrier (kcal/mol)
C[C+]1CCC(C(C)(C)C)C1 >> C[C@@H]1[CH+]C[C@@H](C(C)(C)C)C1  18.2
C[C+]1CCC(C(C)(C)C)C1 >> C[C@@H]1C[CH+][C@@H](C(C)(C)C)C1  29.8
C[C+]1CCC(C(C)(C)C)C1 >> CC(C)(C)C1CC[CH+]CC1  35.2
C[C+]1CCC(C(C)(C)C)C1 >> C[C+]1CCCC1C(C)(C)C  38.4
C[C+]1CCC(C(C)(C)C)C1 >> C.CC1=C[C+](C(C)C)CC1  40.6
C[C+]1CCC(C(C)(C)C)C1 >> C=C(C)C[CH+]CC(C)(C)C  40.7
C[C+]1CCC(c2ccco2)C1 >> C=C(C)CC/C=C1/C=CC=[O+]1  9.6
C[C+]1CCC(c2ccco2)C1 >> CC1CC/C(=C2\C=CC=[O+]2)C1  23.1
C[C+]1CCC(c2ccco2)C1 >> C[C@@H]1C[CH+][C@@H](c2ccco2)C1  33.7
C[C+]1CCC(c2ccco2)C1 >> C[C@@]12CC[C@@H](C1)C1=[O+][C@@H]2C=C1  47.0
C[C+]1CCC(CCO)C1 >> C[C@@H]1CC[C@@H]([C@@H]2C[OH+]2)C1  31.0
C[C+]1CCC(CCO)C1 >> CC1CC[C+](CCO)C1  31.2
C[C+]1CCC(CCO)C1 >> C[C@@H]1C[CH+][C@@H](CCO)C1  39.3
C[C+]1CCC(CCO)C1 >> OCCC1CC[CH+]CC1  42.7
C[C+]1CCC(CCO)C1 >> C=C(C)C[C+](C)CCO  42.9
C[C+]1CCC(CCO)C1 >> C[C@@]12CC[OH+][C@@H](CC1)C2  48.9
C[C+]1CCC(CCO)C1 >> CC1(CCO)C[CH+]CC1  50.6